Calculated reactions (electronic energies, gas phase)

Reactant: C=C(N)C(O)NS
Product: C=C(N)C=O.NS
Barrier: 42 ± 1 kcal/mol

Reactant: C=C(N)C(O)NS
Product: C=C(N)/C=N/S.O
Barrier: 54 ± 1 kcal/mol

Reactant: C=C(N)C(O)NS
Product: CC(=N)C(O)NS
Barrier: 68 ± 1 kcal/mol

Reactant: C=C(N)C(O)NS
Product: C=C(N)C(=N)O.S
Barrier: 70 ± 1 kcal/mol

Reactant: CCC(=N)C(C)=N
Product: C/C=C(\[NH-])C(C)=[NH2+]
Barrier: 50 ± 1 kcal/mol

Reactant: CCC(=N)C(C)=N
Product: CCC1(N)N=C1C
Barrier: 51 ± 2 kcal/mol

Reactant: CCC(=N)C(C)=N
Product: C=C(N)C(=N)CC
Barrier: 70 ± 1 kcal/mol

Reactant: CCC(=N)C(C)=N
Product: CC=N.CCC#N
Barrier: 101 ± 2 kcal/mol

Reactant: CCC(=N)C(C)=N
Product: CC.CC(=N)C#N
Barrier: 102 ± 1 kcal/mol

Reactant: CCC(=N)C(C)=N
Product: C.CCC(=N)C#N
Barrier: 102 ± 1 kcal/mol

Reactant: CCC(=N)C(C)=N
Product: CC#N.CCC=N
Barrier: 103 ± 2 kcal/mol

Reactant: NC1=CC(=O)SCO1
Product: C=S.NC(=O)C=C=O
Barrier: 38 ± 1 kcal/mol

Reactant: NC1=CC(=O)SCO1
Product: N=C1CC(=O)SCO1
Barrier: 60 ± 1 kcal/mol

Reactant: NC1=CC(=O)SCO1
Product: N=C1C=C([O-])SC[OH+]1
Barrier: 62 ± 1 kcal/mol

Reactant: NC1=CC(=O)SCO1
Product: NC1=C=C(O)SCO1
Barrier: 66 ± 1 kcal/mol

Reactant: NC1=CC(=O)SCO1
Product: NC(C=C=O)OC=S
Barrier: 78 ± 1 kcal/mol

Reactant: NC1=CC(=O)SCO1
Product: N=C1C=C(O)SCO1
Barrier: 81 ± 1 kcal/mol